Calculated reactions (gas phase, no zero-point energy; relative to separate molecules; machine-learned potential)

# CC/C(C)=C\SCS
→ C=S.CCC(C)C=S: barrier 156 ± 2 kJ/mol
→ C=S.CC/C(C)=C\S: barrier 181 ± 2 kJ/mol
→ C/C=C(\C)C=S.CS: barrier 234 ± 3 kJ/mol

---

# C[C@H]1[C@H](C)[C@@]2(S)C[C@@H]1S2
→ CC1[C-]2CC(S[SH+]2)C1C: barrier 175 ± 9 kJ/mol
→ C[C@@H]1[C@@H](S)CC(=S)[C@H]1C: barrier 196 ± 3 kJ/mol
→ C[C@H]1[C@H](C)C=CC1(S)S: barrier 210 ± 9 kJ/mol
→ CC1=CCC(S)(S)C1C: barrier 212 ± 9 kJ/mol

---

# CC(=N)C(=S)S.FC1=CC1S
→ CC(=N)[C-]1SC2(F)C(S)C2[SH+]1: barrier 53 ± 3 kJ/mol

---

# C1=N[C@H]2O[C@H]2C1.COC1=C2SC12
→ COC1=CS[C@@]12[C@@H]1C[C@@H]3O[C@@H]3N12: barrier 37 ± 4 kJ/mol

---

# Cl[C@H]1CN2O[C@@H]1S2
→ O=CC(Cl)CN=S: barrier 84 ± 9 kJ/mol

---

# CC1=NCC2=CC1OC2(Cl)Cl
→ C=C1C=COC1(Cl)Cl.CC#N: barrier 63 ± 3 kJ/mol
→ CC1=NCC(=C(Cl)Cl)C1C=O: barrier 125 ± 3 kJ/mol
→ C=C1NCC2=CC1OC2(Cl)Cl: barrier 280 ± 3 kJ/mol